Computed reactions, easiest found (gas phase, no zero-point energy; products apart; machine-learned potential)

{
  "reactant": "O=CCC(CCO)B(O)O",
  "reactions_kj_mol": [
    {
      "product": "OCC[C@@H]1C[C@H](O)OB1O",
      "reaction_energy": -2,
      "barrier": 211,
      "error": 3
    },
    {
      "product": "O=CCCCCOB(O)O",
      "reaction_energy": -115,
      "barrier": 228,
      "error": 3
    },
    {
      "product": "C=CO.OC/C=C/B(O)O",
      "reaction_energy": 132,
      "barrier": 265,
      "error": 3
    },
    {
      "product": "O/C=C/C(CCO)B(O)O",
      "reaction_energy": 59,
      "barrier": 319,
      "error": 3,
      "type": "[1,3] hydrogen shift"
    },
    {
      "product": "C=CC(CC=O)B(O)O.O",
      "reaction_energy": 70,
      "barrier": 324,
      "error": 3,
      "type": "loss of water"
    },
    {
      "product": "CC(CCOC=O)B(O)O",
      "reaction_energy": -30,
      "barrier": 328,
      "error": 3
    },
    {
      "product": "O/C=C\\C(CCO)B(O)O",
      "reaction_energy": 44,
      "barrier": 340,
      "error": 3,
      "type": "[1,3] hydrogen shift"
    },
    {
      "product": "CC(CCO)B(O)OC=O",
      "reaction_energy": -13,
      "barrier": 374,
      "error": 3
    }
  ]
}

---

{
  "reactant": "CC(C)C(CC=O)CS(C)(=O)=O",
  "reactions_kj_mol": [
    {
      "product": "CC(C)C1C=S(C)(=O)OC(O)C1",
      "reaction_energy": 181,
      "barrier": 206,
      "error": 4
    },
    {
      "product": "C=S(=O)(O)CC(CC=O)C(C)C",
      "reaction_energy": 185,
      "barrier": 292,
      "error": 4,
      "type": "[1,3] hydrogen shift"
    },
    {
      "product": "CC(C)C(C=S(C)(=O)O)CC=O",
      "reaction_energy": 196,
      "barrier": 300,
      "error": 4,
      "type": "[1,3] hydrogen shift"
    },
    {
      "product": "C=S(C)(=O)O.CC(C)/C=C\\C=O",
      "reaction_energy": 284,
      "barrier": 342,
      "error": 4
    }
  ]
}

---

{
  "reactant": "CC(CC=O)B(O)O",
  "reactions_kj_mol": [
    {
      "product": "C[C@@H]1C[C@H](O)OB1O",
      "reaction_energy": -16,
      "barrier": 199,
      "error": 2
    },
    {
      "product": "C[C@@H]1C[C@@H](O)OB1O",
      "reaction_energy": -19,
      "barrier": 203,
      "error": 2
    },
    {
      "product": "C=CB(O)O.C=CO",
      "reaction_energy": 128,
      "barrier": 239,
      "error": 2
    },
    {
      "product": "CC(/C=C/O)B(O)O",
      "reaction_energy": 29,
      "barrier": 298,
      "error": 2,
      "type": "[1,3] hydrogen shift"
    },
    {
      "product": "CC(C)B(O)OC=O",
      "reaction_energy": -25,
      "barrier": 369,
      "error": 2
    }
  ]
}

---

{
  "reactant": "CCC(=N)OC(C)(S)CC",
  "reactions_kj_mol": [
    {
      "product": "CCC(C)=S.CCC(N)=O",
      "reaction_energy": -5,
      "barrier": 50,
      "error": 3
    },
    {
      "product": "CCC(=N)O.CCC(C)=S",
      "reaction_energy": 42,
      "barrier": 211,
      "error": 3
    },
    {
      "product": "C/C=C(/C)OC(=N)CC.S",
      "reaction_energy": 82,
      "barrier": 288,
      "error": 3,
      "type": "loss of hydrogen sulfide"
    }
  ]
}

---

{
  "reactant": "C=C1C[C@@H](C)[C@@H]1S",
  "reactions_kj_mol": [
    {
      "product": "C[C@@H]1C[C@]1(C)C=S",
      "reaction_energy": -7,
      "barrier": 214,
      "error": 2
    },
    {
      "product": "C=C(C=S)CCC",
      "reaction_energy": -34,
      "barrier": 279,
      "error": 2
    }
  ]
}

---

{
  "reactant": "C#CCCCCC=O",
  "reactions_kj_mol": [
    {
      "product": "OC1C=C=CCCC1",
      "reaction_energy": 17,
      "barrier": 195,
      "error": 1
    },
    {
      "product": "C=C=C.C=CCC=O",
      "reaction_energy": 106,
      "barrier": 246,
      "error": 2
    },
    {
      "product": "C#CCC=C.C=CO",
      "reaction_energy": 139,
      "barrier": 264,
      "error": 1
    },
    {
      "product": "C#C[C@@H]1CCC[C@H]1O",
      "reaction_energy": -28,
      "barrier": 323,
      "error": 1
    }
  ]
}